Easiest reactions found, calculated (electronic energies, gas phase; relative to the pair in contact; products in contact; closed-shell steps only; machine-learned potential)

Start: C#CC1CO1.CC#[O+]
- C#CC([O+]=C)C(C)=O: activation energy 248 ± 8 kJ/mol, ΔE = +14 ± 1 kJ/mol

---

Start: COC1CO1.[N-]=[N+]=[N-]
- COC([O-])CN=[N+]=[N-]: activation energy 55 ± 2 kJ/mol, ΔE = -43 ± 2 kJ/mol
- COC(C[O-])N=[N+]=[N-]: activation energy 78 ± 2 kJ/mol, ΔE = +21 ± 2 kJ/mol
- CN=[N+]=[N-].O=CC[O-]: activation energy 122 ± 2 kJ/mol, ΔE = +9 ± 2 kJ/mol

---

Start: C1O[C@@H]1[C@H]1CO1.[N-]=[N+]=[N-]
- [N-]=[N+]=NC[C@@H]([O-])[C@@H]1CO1: activation energy 74 ± 3 kJ/mol, ΔE = -6 ± 3 kJ/mol
- [N-]=[N+]=N[C@@H](C[O-])[C@@H]1CO1: activation energy 94 ± 3 kJ/mol, ΔE = +14 ± 3 kJ/mol
- C=CC1CO1.[N-]=NN=O: activation energy 266 ± 3 kJ/mol, ΔE = +165 ± 3 kJ/mol

---

Start: NC1CO1.[N-]=[N+]=[N-]
- [N-]=[N+]=NCC(N)[O-]: activation energy 87 ± 2 kJ/mol, ΔE = +11 ± 2 kJ/mol
- C=CN.[N-]=NN=O: activation energy 296 ± 2 kJ/mol, ΔE = +155 ± 2 kJ/mol

---

Start: [N-]=[N+]=[N-].c1coc(C2CO2)c1
- [N-]=[N+]=NCC([O-])c1ccco1: activation energy 83 ± 3 kJ/mol, ΔE = +3 ± 3 kJ/mol
- C1=C[C@@H]2N=N[N-][C@]2([C@@H]2CO2)O1: activation energy 149 ± 3 kJ/mol, ΔE = +39 ± 3 kJ/mol
- C1=C[C@@H]2[N-]N=N[C@]2([C@@H]2CO2)O1: activation energy 149 ± 4 kJ/mol, ΔE = +39 ± 3 kJ/mol
- C1=C([C@@H]2CO2)O[C@@H]2[N-]N=N[C@H]12: activation energy 162 ± 3 kJ/mol, ΔE = +43 ± 3 kJ/mol

---

Start: [BH4-].c1coc(C2CO2)c1
- B.CC([O-])c1ccco1: activation energy 72 ± 3 kJ/mol, ΔE = -9 ± 3 kJ/mol
- B.[O-]CCc1ccco1: activation energy 84 ± 3 kJ/mol, ΔE = +19 ± 3 kJ/mol
- B.[O-]C/C=C1/CC=CO1: activation energy 156 ± 3 kJ/mol, ΔE = +124 ± 3 kJ/mol
- B.[CH2-]C(O)c1ccco1: activation energy 186 ± 3 kJ/mol, ΔE = +143 ± 9 kJ/mol
- [BH3-][C@@H]1C=C[C@@H]([C@@H]2CO2)O1: activation energy 203 ± 3 kJ/mol, ΔE = -33 ± 3 kJ/mol

---

Start: C1CC1C1CO1.[BH4-]
- B.CC([O-])C1CC1: activation energy 76 ± 2 kJ/mol, ΔE = +7 ± 2 kJ/mol
- B.[O-]CCC1CC1: activation energy 92 ± 2 kJ/mol, ΔE = +32 ± 2 kJ/mol
- B.[CH2-]CCC1CO1: activation energy 220 ± 2 kJ/mol, ΔE = +200 ± 2 kJ/mol
- C=CC1CC1.[BH2-]=O.[H][H]: activation energy 285 ± 9 kJ/mol, ΔE = -131 ± 2 kJ/mol

---

Start: CC(=O)C1CO1.[BH4-]
- B.CC(=O)C(C)[O-]: activation energy 81 ± 2 kJ/mol, ΔE = +4 ± 2 kJ/mol
- B.CC(=O)CC[O-]: activation energy 93 ± 2 kJ/mol, ΔE = +29 ± 2 kJ/mol
- C=CC(C)=O.[BH3-]O: activation energy 153 ± 2 kJ/mol, ΔE = -178 ± 2 kJ/mol
- [BH3-]O[C@@H](C)[C@H]1CO1: activation energy 163 ± 2 kJ/mol, ΔE = -98 ± 2 kJ/mol